Computed reactant, transition state and product (gas phase, electronic energies; from a machine-learned potential, ±3 kJ/mol)

C/C(B1CC1(C)CF)=C(\N)F → C=C(CF)CB/C(C)=C(/N)F

Start (Å)
C -2.0 1.8 0.4
C -0.7 1.1 0.5
B -0.4 -0.2 -0.3
C -0.9 -1.3 -1.2
C 0.5 -1.3 -0.7
C 1.6 -1.0 -1.7
C 0.9 -2.4 0.3
F 1.1 -3.6 -0.4
C 0.3 1.6 1.2
N 0.2 2.8 1.8
F 1.5 1.1 1.3
H -2.7 1.2 -0.2
H -2.5 1.9 1.4
H -1.9 2.8 -0.1
H -1.1 -1.2 -2.2
H -1.6 -2.1 -0.8
H 1.8 -1.9 -2.3
H 1.3 -0.2 -2.4
H 2.5 -0.7 -1.2
H 1.8 -2.2 0.8
H 0.1 -2.6 1.0
H -0.6 3.3 2.0
H 1.0 3.0 2.5

Saddle point (Å), 107 kJ/mol above the start
C -1.7 1.7 0.3
C -0.4 1.0 0.2
B -0.2 -0.1 -0.9
C -1.0 -1.5 -1.3
C 0.4 -1.6 -0.8
C 1.3 -0.8 -1.6
C 0.8 -2.2 0.5
F 1.1 -3.5 0.4
C 0.6 1.4 1.0
N 0.6 2.4 1.9
F 1.8 0.8 1.0
H -2.5 1.1 -0.2
H -2.1 1.8 1.3
H -1.7 2.6 -0.2
H -1.1 -1.7 -2.4
H -1.8 -1.8 -0.7
H 1.3 -1.0 -2.7
H 0.5 0.3 -1.9
H 2.2 -0.5 -1.2
H 1.6 -1.6 1.0
H -0.1 -2.1 1.2
H -0.3 2.8 2.1
H 1.1 2.2 2.7

Product (Å), -30 kJ/mol from the start
C -1.6 0.6 1.0
C -0.5 1.2 0.1
B 0.1 0.6 -1.1
C -0.2 -0.9 -1.5
C 0.9 -1.8 -0.8
C 2.0 -2.2 -1.4
C 0.7 -2.1 0.6
F -0.6 -2.8 0.8
C -0.2 2.5 0.4
N -0.7 3.2 1.4
F 0.7 3.2 -0.3
H -1.8 -0.4 0.7
H -1.3 0.5 2.0
H -2.5 1.1 0.9
H -0.1 -1.1 -2.6
H -1.2 -1.3 -1.2
H 2.2 -1.9 -2.4
H 0.9 1.2 -1.7
H 2.8 -2.8 -0.9
H 1.4 -2.8 1.0
H 0.6 -1.2 1.2
H -1.3 2.8 2.1
H -0.2 4.1 1.7

Bond lengths, start to saddle to product (Å; atoms in order): B3–C5 1.54, 1.60, 2.48; C6–H18 1.09, 1.41, 3.52; B3–H18 2.73, 1.30, 1.19